Loss of water, calculated (gas phase, no zero-point energy; products apart; closed-shell steps only)

(barrier, reaction energy; kcal/mol)
C[C@@]1(O)[C@@H]2OCO[C@@H]21 → C=C1[C@H]2OCO[C@@H]12.O: 79.3 ± 0.4, 28.6 ± 0.3
C=C(C[C@@H](Cl)C[C@H](N)O)NS → C=C(CC(Cl)CC=N)NS.O: 52.8 ± 0.8, 14.9 ± 0.8
CC(NO)PC=C=O → CC(=N)PC=C=O.O: 58.3 ± 0.6, -29.5 ± 0.6
CN(C)CSO → CN(C)C=S.O: 58.6 ± 0.4, -16.8 ± 0.4
CC(C)=CC(N)/C=C(/C)O → C=C=CC(N)C=C(C)C.O: 81.8 ± 0.7, 36.7 ± 0.7
CC/C(CO)=N/P → C=C(CC)N=P.O: 57.1 ± 0.5, 12.3 ± 0.5
CC(C)C(F)OCCO → C=COC(F)C(C)C.O: 75.4 ± 0.6, 11.4 ± 0.6